Lowest calculated barriers found (gas phase, electronic energies; relative to separate molecules; products apart, ions in contact; closed-shell steps only; from a machine-learned potential)

Start: CC1C=C(F)SC1=O
1. C/C(C=O)=C/C(F)=S; energy change 73 ± 2 kJ/mol; activation energy 209 ± 2 kJ/mol
2. CC(=C=O)CC(F)=S; energy change 89 ± 2 kJ/mol; activation energy 236 ± 2 kJ/mol
3. CC(=O)/C=C\C(F)=S; energy change 72 ± 2 kJ/mol; activation energy 245 ± 2 kJ/mol
4. Cc1cc(F)sc1O; energy change 30 ± 2 kJ/mol; activation energy 315 ± 2 kJ/mol  ([1,3] hydrogen shift)
5. CC(C=C=O)C(F)=S; energy change 87 ± 2 kJ/mol; activation energy 316 ± 3 kJ/mol

Start: Cl[C@@]12C[C@@H](CCS1)O2
1. C=CCCSC(=O)Cl; energy change -57 ± 2 kJ/mol; activation energy 182 ± 2 kJ/mol
2. [O-]C1CC[S+]=C(Cl)C1; energy change 203 ± 9 kJ/mol; activation energy 205 ± 9 kJ/mol  (ring opening)
3. C=C(Cl)SCCC=O; energy change 9 ± 2 kJ/mol; activation energy 221 ± 2 kJ/mol
4. SCCC1C=C(Cl)O1; energy change 86 ± 2 kJ/mol; activation energy 257 ± 2 kJ/mol
5. OC1(Cl)CC=CCS1; energy change -60 ± 2 kJ/mol; activation energy 261 ± 2 kJ/mol
6. S=C(Cl)CC1CCO1; energy change 58 ± 2 kJ/mol; activation energy 325 ± 2 kJ/mol

Start: CS/C=C(/[SiH3])CCC(F)F
1. CS/C=C(/[SiH3])C/C=C\F.F; energy change 92 ± 3 kJ/mol; activation energy 287 ± 3 kJ/mol  (loss of hydrogen fluoride)
2. C.FC(F)C/C=C(\[SiH3])C=S; energy change 70 ± 3 kJ/mol; activation energy 291 ± 3 kJ/mol  (loss of methane)
3. CS/C=C(/[SiH3])C/C=C/F.F; energy change 95 ± 3 kJ/mol; activation energy 296 ± 3 kJ/mol  (loss of hydrogen fluoride)

Start: CCC(C)=N.O=C1C/C1=C\O
1. CC[C@@H](C)N[C@]1(C=O)CC1=O; energy change -98 ± 3 kJ/mol; activation energy 284 ± 3 kJ/mol  (addition)

Start: FC1=NC=CCC1
1. FC1=CCCC=N1; energy change 27 ± 2 kJ/mol; activation energy 204 ± 2 kJ/mol  ([1,5] hydrogen shift)
2. FC1CC=CC=N1; energy change 22 ± 2 kJ/mol; activation energy 205 ± 2 kJ/mol  ([1,5] hydrogen shift)
3. C=C/C=N\C(=C)F; energy change 108 ± 2 kJ/mol; activation energy 228 ± 2 kJ/mol  (ring opening)
4. F[C@@]12C[C@@H]1CC=N2; energy change 77 ± 2 kJ/mol; activation energy 278 ± 2 kJ/mol

Start: BrCC1CPO1.O=NSCO
1. BrCC1C[P-]O1.OC/[S+]=N/O; energy change 97 ± 9 kJ/mol; activation energy 132 ± 9 kJ/mol  (hydrogen transfer between molecules)
2. CC(CBr)OPOCSN=O; energy change -142 ± 3 kJ/mol; activation energy 210 ± 3 kJ/mol